Calculated barriers for different R in [R]C(C)C#N (gas phase, no zero-point energy; closed-shell steps only; lowest routes found)

R = fluoro: CC(F)C#N → N=C1CC1F

| R | barrier (kcal/mol) | reaction energy (kcal/mol) |
|---|---|---|
| trimethylsilyl | 113.2 ± 0.6 | +38.1 ± 0.6 |
| tert-butyl | 113.8 ± 0.6 | +39.4 ± 0.6 |
| ethynyl | 114.1 ± 0.5 | +36.0 ± 0.4 |
| cyano | 114.2 ± 0.4 | +34.1 ± 0.4 |
| chloro | 114.5 ± 0.4 | +38.9 ± 0.3 |
| fluoro | 114.6 ± 0.3 | +41.9 ± 0.3 |
| dimethylphosphino | 114.6 ± 0.5 | +39.1 ± 0.5 |
| cyclopropyl | 114.7 ± 0.5 | +39.3 ± 0.5 |
| ethyl | 114.7 ± 0.4 | +40.2 ± 0.4 |
| isopropyl | 114.9 ± 0.5 | +39.6 ± 0.5 |
| cyanomethyl | 115.3 ± 0.5 | +38.7 ± 0.5 |
| methoxymethyl | 115.9 ± 0.5 | +40.0 ± 0.5 |
| H | 116.3 ± 0.3 | +41.0 ± 0.3 |
| dihydroxyboryl | 117.4 ± 0.6 | +38.5 ± 0.5 |